Calculated barriers (electronic energies, gas phase; relative to separate molecules; closed-shell steps only; machine-learned potential)

C[C@H]1CNC[CH2:1][C@@:2]1(C)[Cl:3]>>CC1CNC[CH:1]=[C:2]1C.[ClH:3]
broken C1–H4, C2–Cl3; formed Cl3–H4
barrier 209 ± 3 kJ/mol

C[C@H:1]1CNC[CH2:2][C@@:3]1(C)Cl>>C[CH2:1]CNC/[CH:2]=[C:3](\C)Cl
broken C1–C3, C2–H4; formed C1–H4
barrier 383 ± 9 kJ/mol

C[C@@]1(Cl)CC[NH:3][CH2:2][C@@H:1]1C>>CC(Cl)(CC[N:3]=[CH2:2])[CH2:1]C
broken C1–C2, N3–H4; formed C1–H4
barrier 461 ± 3 kJ/mol

COC(=O)C/[O+]=C(/C)[O:1][CH2:2][O:3][CH3:4]>>COC(=O)C/[O+]=C(/C)[O:1][CH3:4].[CH2:2]=[O:3]
broken O1–C2, O3–C4; formed O1–C4
barrier 262 ± 2 kJ/mol

COC(=O)C/[O+]=C(/C)[O:1][CH2:2][O:3][CH3:4]>>COC(=O)C/[O+]=C(/C)[OH:1].[C-:2]#[O+:3].[CH4:4]
broken O1–C2, C2–H5, C2–H6, O3–C4; formed O1–H5, C4–H6
barrier 314 ± 2 kJ/mol

COCO/C(C)=[O+]\[CH2:1][C:2](=O)[O:3]C>>COCO/C(C)=[O+]\[CH:1]=[C:2]=O.C[OH:3]
broken C1–H4, C2–O3; formed O3–H4
barrier 348 ± 2 kJ/mol

CC[C@@]1([CH:1]=O)[C@H](C)CC[N:2]1C>>CCC1([C-:1]=O)C(C)CC[NH+:2]1C
broken C1–H3; formed N2–H3
barrier 227 ± 3 kJ/mol

C[C@@H](CS)[C@:1](C)([Br:2])[CH2:3]O>>CC(CS)/[C:1](C)=[CH:3]\O.[BrH:2]
broken C1–Br2, C3–H4; formed Br2–H4
barrier 204 ± 3 kJ/mol

C[C@@H](CS)[C@:1](C)([Br:2])[CH2:3][OH:4]>>C[C@@H](CS)[C@H:1](C)[CH:3]=[O:4].[BrH:2]
broken C1–Br2, C3–H5, O4–H6; formed C1–H5, Br2–H6
barrier 219 ± 3 kJ/mol

C[C@@](Br)(CO)[C@@H:1](C)[CH2:2][SH:3]>>CC(Br)(CO)[C:1](C)=[CH2:2].[SH2:3]
broken C1–H4, C2–S3; formed S3–H4
barrier 309 ± 3 kJ/mol

C[C@@H](C[SH:1])[C@:2](Br)(CO)[CH3:3]>>C[C@H]1C[S:1][C@@:2]1(Br)CO.[CH4:3]
broken S1–H4, C2–C3; formed S1–C2, C3–H4
barrier 392 ± 3 kJ/mol

C[C@@H](CS)[C@:1](C)(Br)[CH2:2][OH:3]>>C[C@@H](CS)[C@H:1](C)Br.[CH2:2]=[O:3]
broken C1–C2, O3–H4; formed C1–H4
barrier 396 ± 3 kJ/mol

C1O[C:2]2(N=[CH:1]2)[NH:3]1.C=N[C:4](N=O)=[O:5]>>C=N[C@:4]1(N=O)[NH:3]CO[C:2]2=N[C@H:1]2[O:5]1
broken C2–N3; formed C1–O5, N3–C4
barrier 123 ± 9 kJ/mol

C1NC2(O1)[CH:1]=[N:2]2.O=NC(N=[CH2:3])=[O:4]>>O=NC1=N[CH2:3][C@@H:1]2[C@@]3(NCO3)[N:2]2[O:4]1
formed C1–C3, N2–O4
barrier 125 ± 9 kJ/mol

CCO[C:1]1(C)C(=[S:3])[NH:2]1>>CCO[C:1]1(C)C(=[NH:2])[S:3]1
broken C1–N2; formed C1–S3
barrier 52 ± 2 kJ/mol

CCOC1(C)C(=[S:2])[NH:1]1>>CCOC1(C)C([SH:2])=[N:1]1
broken N1–H3; formed S2–H3
barrier 227 ± 2 kJ/mol

CCO[C:1]1([CH3:2])[NH:3][C:4]1=S>>CCO[C:1](=[NH:3])[C:4](=S)[CH3:2]
broken C1–C2, N3–C4; formed C2–C4
barrier 270 ± 2 kJ/mol

CC1(OC[CH3:1])[NH:2][C:3]1=S>>CC1([NH2:2])OC[CH2:1][C:3]1=S
broken C1–H4, N2–C3; formed C1–C3, N2–H4
barrier 277 ± 2 kJ/mol